Loss of methane, calculated barrier and reaction energy (electronic energies, gas phase; products apart; closed-shell steps only; from a machine-learned potential)

barrier, reaction energy in kcal/mol
CC(=O)Nc1ccc(C)o1>>C.Cc1ccc(N=C=O)o1  84.9 ± 0.7  15.2 ± 0.7
C=C[C@@](C)(O)[C@@H](C)CSCC>>C.C=CC(=O)C(C)CSCC  90.0 ± 0.8  6.0 ± 0.8
C[Si](C)(C)CC(=O)OCB(O)O>>C.C=[Si](C)CC(=O)OCB(O)O  99.0 ± 0.8  57.1 ± 0.8
C[Si](C)(C)CC(=O)OCCCl>>C.C=[Si](C)CC(=O)OCCCl  97.3 ± 0.8  54.0 ± 0.8
C[C@@]12C[C@@H]1C(=S)CC2=C(N)N>>C.N=C(N)C1=C2CC2C(=S)C1  91.4 ± 0.8  50.1 ± 0.8
CSCOC(=O)CC(C)=O>>C.CSCOC(=O)C=C=O  89.2 ± 0.7  20.3 ± 0.7
C[C@@]1(O)CCCO[Si@H]1O>>C.O=C1CCCO[SiH]1O  89.4 ± 0.7  13.6 ± 0.6
C[C@@H](S)O[C@H](N)Br>>C.NC(Br)OC=S  89.9 ± 2.1  12.7 ± 0.5
C=C(C)CC(=O)OCN(C)C>>C.C#CCC(=O)OCN(C)C  120.7 ± 0.8  39.5 ± 0.8
C#CCc1ccc(NC(C)=O)o1>>C.C#CCc1ccc(N=C=O)o1  85.0 ± 0.8  15.6 ± 0.8